Computed reactions and their energies (gas phase, no zero-point energy; products apart; closed-shell steps only; ±3 kJ/mol)

C[C@]1(O)CC[C@@:1]1([CH2:2]Cl)[O:3][SiH3]>>CC1(O)CC/[C:1]1=[CH:2]\Cl.[SiH3][OH:3]
broken C1–O3, C2–H4; formed O3–H4
ΔE +77 kJ/mol

C[C@@:1]1([OH:2])[C@](CCl)(O[SiH3])C[CH2:3]1>>C[C:1](C(CCl)(C[CH3:3])O[SiH3])=[O:2]
broken C1–C3, O2–H4; formed C3–H4
ΔE -52 kJ/mol

C[C@:1]1([OH:2])CC[C@@]1(CCl)O[SiH3:3]>>C[C@@H:1]1CC[C@@]1(CCl)O[SiH2:3][OH:2]
broken C1–O2, Si3–H4; formed C1–H4, O2–Si3
ΔE -180 kJ/mol

C[C@]1(O)CC[C@]1(O[SiH3:3])[CH2:1][Cl:2]>>C[C@]1(O)CC[C@]1(O[SiH2:3][Cl:2])[CH3:1]
broken C1–Cl2, Si3–H4; formed C1–H4, Cl2–Si3
ΔE -173 kJ/mol

---

CC(O)C(=N)C(=[NH:1])[SH:2]>>CC(O)C(=N)C([NH2:1])=[S:2]
broken S2–H3; formed N1–H3
ΔE -48 kJ/mol

C[CH:1]([OH:2])[C:3](=N)C(S)=[NH:4]>>C[CH:1]=[O:2].N=[C:3]=C(S)[NH2:4]
broken C1–C3, O2–H5; formed N4–H5
ΔE +167 kJ/mol